Calculated relative energies of isomers, kcal/mol (gas phase, no zero-point energy; best shapes found; machine-learned potential)

isomer,energy
S=C1[C@H]2CCN[C@@H]1NC2,0.0
NCCC1CN=CC1=S,1.3 ± 0.6
NCC1CCN=CC1=S,2.0 ± 0.6
N=CCC1CNC=C1S,5.2 ± 0.6
C=NC1NCCC=C1S,10.8 ± 0.6
[S-][C@H]1[C@@H]2C=[NH+][C@H]1NCC2,26.7 ± 0.7
N=CCC1C[NH2+]C=C1[S-],29.0 ± 0.6
SC1=C2NCCC1CN2,46.5 ± 0.6
SC1=C2CCNC1NC2,46.5 ± 0.6

isomer,energy
CC(=O)[B-]1(O/C(C)=N\C=[NH2+])CC1,0.0
CC(=O)[B-]1(O/C(C)=[NH+]\C=N)CC1,2.9 ± 0.8
CC1=NC(N)CC(=O)[B-]2(CC2)[OH+]1,26.3 ± 0.9
CC(=O)[B-]1([OH+]/C(C)=N\C=N)CC1,33.6 ± 0.8

isomer,energy
CC(C)(C)c1ncccn1,0.0
[C-]#[N+]/C(=N\C=C)C(C)(C)C,47.5 ± 0.7
CC(C)(C)C1=NC=C=CN1,57.5 ± 0.7

isomer,energy
C=C(C)/C=C(\[O-])SC,0.0
[CH-]=C(C)CC(=O)SC,49.4 ± 0.6
C=C(C)/C=C(\[O-])[SH+][CH2-],52.1 ± 0.6
CS/C(O)=C/[C-]1CC1,63.3 ± 0.6
C=C1CC1[C-](O)SC,80.0 ± 0.6

isomer,energy
C=C(C=C=NC)CN,0.0
C=N[C]/C=C(/C)CN,19.2 ± 0.6
C=N[C]/C=C(\C)CN,22.1 ± 0.6
C=NC1=CC1(C)CN,29.6 ± 0.6
CC12C=C1[N-]C[NH2+]C2,58.9 ± 0.6

isomer,energy
N#CCc1nccc(N)n1,0.0
N#C/C=C1/N=C(N)C=CN1,9.6 ± 0.7
N#CCc1nccc(=N)[nH]1,13.3 ± 0.7
N#C/C=C1/N=CC=C(N)N1,16.1 ± 0.7
N#CCC1=NC(=N)CC=N1,30.8 ± 0.7

isomer,energy
CNC1(N)SCC1=C=S,0.0
C/[NH+]=C(/N)SCC#C[S-],6.7 ± 0.6
C/[NH+]=C(\N)SCC#C[S-],7.0 ± 0.6

isomer,energy
CC(=N)C1CS1,0.0
CC1=CCSN1,1.8 ± 0.4
C=C/C(C)=[NH+]/[S-],10.8 ± 0.4
C=C/C(C)=[NH+]\[S-],12.7 ± 0.4

isomer,energy
C=C(C)CN/C(=N\C)OC,0.0
C=NC(N)(CC(=C)C)OC,7.4 ± 0.7
C=C(C)CC1(OC)NN1C,36.1 ± 0.7

isomer,energy
CC[C@]1(F)S[C@@H]1[C@@H](N)S[SiH2]C,0.0
CCC(F)(S)/C=C(/N)S[SiH2]C,0.3 ± 0.8
CCC(F)(S)/C=C(/[NH-])[SH+][SiH2]C,58.0 ± 0.8